Computed reactant, transition state and product (gas phase, electronic energies; ±0.5 kcal/mol)

N#CC(Cl)SCO → N#C[CH-][S+](Cl)CO ([1,2] shift of a group)

Reactant (Å):
N 1.753 -2.453 -2.060
C 1.083 -1.757 -1.424
C 0.248 -0.882 -0.613
Cl -1.364 -0.706 -1.388
S 1.106 0.676 -0.364
C -0.168 1.477 0.657
O -0.578 0.700 1.748
H 0.062 -1.342 0.353
H -1.005 1.741 0.014
H 0.314 2.383 1.019
H -1.428 0.311 1.534

Transition state (Å), 34.7 kcal/mol above it:
N 2.078 -2.539 -1.796
C 1.485 -1.767 -1.167
C 0.785 -0.832 -0.367
Cl -2.006 -0.394 -1.137
S 0.754 0.737 -0.761
C -0.294 1.442 0.678
O -0.925 0.478 1.370
H 0.247 -1.159 0.518
H -0.944 2.119 0.124
H 0.432 1.967 1.295
H -1.591 0.095 0.721

Product (Å), at +18.4 kcal/mol:
N 2.441 -2.373 -1.685
C 1.767 -1.682 -1.043
C 0.969 -0.837 -0.232
Cl -1.943 0.167 -1.607
S 0.254 0.464 -0.903
C -0.426 1.274 0.611
O -1.194 0.418 1.364
H 0.648 -1.182 0.742
H -0.969 2.130 0.213
H 0.438 1.582 1.194
H -1.965 0.188 0.826

Changing bonds at start, saddle and product (Å; atoms numbered as listed): C3-Cl4 1.80, 2.93, 3.37; Cl4-S5 3.01, 3.01, 2.33